Calculated reactions (electronic energies, gas phase; relative to separate molecules; closed-shell steps only; from a machine-learned potential)

reactant: CC1SC(=C=O)/C1=C\N
product: CC1SC(C=O)=C1C=N
barrier: 29.6 ± 0.6 kcal/mol

reactant: CC1SC(=C=O)/C1=C\N
product: CC1SC2=C1CNC2=O
barrier: 46.4 ± 0.7 kcal/mol

reactant: CC1SC(=C=O)/C1=C\N
product: CC1SC2=C(O)NC=C21
barrier: 50.4 ± 0.6 kcal/mol

reactant: CC1SC(=C=O)/C1=C\N
product: C[C@H]1S[C@@H]2C(=O)[C@]12C=N
barrier: 53.2 ± 0.6 kcal/mol


reactant: C=CC1CB1N
product: C/C=C\C=B\N
barrier: 58.3 ± 0.5 kcal/mol

reactant: C=CC1CB1N
product: C=CCCB=N
barrier: 62.5 ± 0.5 kcal/mol

reactant: C=CC1CB1N
product: C=CC(C)B=N
barrier: 63.2 ± 0.5 kcal/mol


reactant: ClC(Cl)c1cccs1
product: Cl/C=C1/C=CC=[S+]1.[Cl-]
barrier: 43.9 ± 0.6 kcal/mol

reactant: ClC(Cl)c1cccs1
product: Cl/C=C1/SC=CC1Cl
barrier: 48.0 ± 2.1 kcal/mol

reactant: ClC(Cl)c1cccs1
product: ClC(Cl)=C1C=CCS1
barrier: 94.6 ± 0.6 kcal/mol


reactant: CB1C=CCC1.OCC1C=C1S
product: CB1CC=C[C@H]1[C@]1(S)C[C@H]1CO
barrier: 21.5 ± 0.9 kcal/mol


reactant: C=C=C(CO)CCS
product: C=O.CC#CCCS
barrier: 41.8 ± 0.6 kcal/mol

reactant: C=C=C(CO)CCS
product: CC1=C(CO)CCS1
barrier: 61.2 ± 0.6 kcal/mol

reactant: C=C=C(CO)CCS
product: C=CC1(CCS)CO1
barrier: 69.0 ± 0.6 kcal/mol

reactant: C=C=C(CO)CCS
product: C=C=C(C)CO.C=S
barrier: 76.5 ± 0.6 kcal/mol


reactant: NC1(F)CSBC(=O)C1
product: F.N=C1CSBC(=O)C1
barrier: 44.1 ± 0.6 kcal/mol

reactant: NC1(F)CSBC(=O)C1
product: F.NC1=CC(=O)BSC1
barrier: 44.3 ± 0.6 kcal/mol

reactant: NC1(F)CSBC(=O)C1
product: C=C(O)BSCC(=N)F
barrier: 50.6 ± 0.6 kcal/mol

reactant: NC1(F)CSBC(=O)C1
product: O[C@]12BSC[C@](F)(C1)N2
barrier: 60.8 ± 0.7 kcal/mol

reactant: NC1(F)CSBC(=O)C1
product: NC1(F)C=C(O)BSC1
barrier: 66.8 ± 0.7 kcal/mol

reactant: NC1(F)CSBC(=O)C1
product: CSBC(=O)CC(=N)F
barrier: 103.9 ± 0.6 kcal/mol


reactant: c1ccc(O[C@@H]2[C@H]3CCC[C@H]32)cc1
product: C1=C(Oc2ccccc2)CCCC1
barrier: 70.9 ± 2.1 kcal/mol


reactant: O=C1C2=C(CCCC2)CC1S
product: [O-]C12C3CC4CCCCC41[S+]32
barrier: 58.5 ± 2.1 kcal/mol

reactant: O=C1C2=C(CCCC2)CC1S
product: O=C1[C@H]2C[C@]3(CCCC[C@@H]13)S2
barrier: 68.1 ± 2.2 kcal/mol

reactant: O=C1C2=C(CCCC2)CC1S
product: O=CC1=C(CC=S)CCCC1
barrier: 80.1 ± 0.8 kcal/mol